Loss of hydrogen fluoride, calculated (gas phase, no zero-point energy; products apart; closed-shell steps only; from a machine-learned potential, ±2 kJ/mol)

barrier, reaction energy in kJ/mol
CC(C)(C)C(=N)CCF | C=CC(=N)C(C)(C)C.F | 252 | 53
CC[C@@]1(O)C[C@]1(C)F | CCC1(O)C=C1C.F | 291 | 128
CC(C)C(=N)CC(F)F | CC(C)C(=N)/C=C/F.F | 285 | 87
N=CCC(F)F | F.N=C/C=C\F | 277 | 78
C#CCC(=N)CC(F)F | C#CCC(=N)/C=C/F.F | 278 | 85
C=C(F)C1(C)CO1 | C#CC1(C)CO1.F | 318 | 120
CC(=N)C/C(F)=C\O | CC(=N)C=C=CO.F | 305 | 108
CC[C@@H]1CS[C@](C)(F)O1 | C=C1OC(CC)CS1.F | 207 | 80
CC(C)(C)C(=N)CF | CC1(C)CCC1=N.F | 394 | 56